Calculated reaction path (gas phase, no zero-point energy; ±3 kJ/mol)

C#C[C@H](CC)[C@H](O)BS → C=C=CCC.O=CBS

20
reactant, positions in Å
C -0.7 -3.0 1.4
C -0.6 -2.0 0.8
C -0.5 -0.7 0.1
C 0.3 -0.9 -1.2
C 0.4 0.4 -2.1
C 0.1 0.3 1.0
O -0.6 0.4 2.3
B -0.1 1.9 0.6
S 1.3 3.0 0.9
H -0.8 -3.9 1.9
H -1.5 -0.3 -0.2
H 1.3 -1.2 -0.9
H -0.1 -1.7 -1.8
H 1.0 1.2 -1.6
H -0.6 0.8 -2.3
H 0.9 0.2 -3.0
H 1.2 0.1 1.2
H -0.7 -0.6 2.6
H -1.1 2.3 0.1
H 0.7 4.1 0.5

20
transition state, 174 kJ/mol above the reactant
C -1.2 -2.2 1.5
C -1.0 -1.7 0.4
C -0.6 -0.6 -0.4
C 0.6 -0.9 -1.3
C 1.0 0.4 -2.1
C 0.2 0.3 1.4
O -0.2 -0.2 2.5
B -0.4 1.7 1.0
S 0.6 3.1 0.6
H -1.7 -3.1 1.9
H -1.3 0.0 -0.7
H 1.5 -1.2 -0.7
H 0.4 -1.7 -2.0
H 1.3 1.2 -1.4
H 0.1 0.7 -2.7
H 1.8 0.1 -2.8
H 1.2 0.1 1.1
H -0.7 -1.3 2.3
H -1.6 1.9 1.2
H -0.3 4.0 0.4

20
product, 55 kJ/mol relative to the reactant
C -1.4 -1.9 1.5
C -1.0 -1.3 0.4
C -0.7 -0.7 -0.8
C 0.5 -1.1 -1.6
C 1.5 0.0 -1.9
C 0.6 0.9 2.0
O 0.4 0.4 3.1
B -0.6 1.7 1.3
S -0.0 3.0 0.2
H -2.0 -2.7 1.5
H -1.3 0.1 -1.2
H 1.1 -1.9 -1.1
H 0.2 -1.6 -2.5
H 1.9 0.4 -1.0
H 0.9 0.8 -2.4
H 2.3 -0.3 -2.5
H 1.6 0.8 1.5
H -1.0 -1.5 2.4
H -1.7 1.6 1.5
H -1.2 3.5 -0.1

Bond lengths, start to saddle to product (Å; atoms in order): C3–C6 1.54, 2.14, 3.43; O7–H18 0.96, 1.27, 2.43; C1–H18 2.70, 1.30, 1.08


CN(C)[C@H]1CC[C@@H](Cl)C1=O → C=NC.OC1=CCCC1Cl

22
reactant, positions in Å
O -0.8 2.0 -0.3
C -0.4 1.1 0.4
C 0.4 1.3 1.7
C 0.3 -0.0 2.4
C 0.4 -1.0 1.2
C -0.5 -0.4 0.1
Cl 2.1 1.7 1.2
N -0.3 -0.8 -1.2
C 0.9 -0.3 -1.8
C -1.4 -0.6 -2.1
H 0.0 2.2 2.3
H 1.1 -0.2 3.1
H -0.6 -0.1 2.9
H 0.0 -2.0 1.5
H 1.4 -1.1 0.8
H -1.6 -0.6 0.4
H 0.9 0.8 -2.0
H 1.8 -0.4 -1.1
H 1.1 -0.8 -2.7
H -2.3 -1.0 -1.7
H -1.2 -1.0 -3.1
H -1.6 0.5 -2.3

22
transition state, 233 kJ/mol above the reactant
O -1.3 1.8 -0.3
C -0.7 0.9 0.5
C 0.4 1.3 1.4
C 0.7 -0.0 2.1
C 0.0 -1.2 1.3
C -0.9 -0.5 0.3
Cl 1.9 1.9 0.5
N -0.4 -0.8 -1.3
C 1.1 -0.5 -1.6
C -1.2 -0.3 -2.2
H 0.2 2.1 2.0
H 1.7 -0.2 2.2
H 0.2 0.0 3.1
H -0.6 -1.8 2.0
H 0.7 -1.8 0.8
H -1.9 -0.9 0.2
H 1.2 0.5 -1.9
H 1.6 -0.6 -0.6
H 1.4 -1.2 -2.3
H -2.2 -0.6 -2.1
H -0.8 0.1 -3.1
H -1.5 1.4 -1.2

22
product, 52 kJ/mol relative to the reactant
O -1.0 1.4 0.2
C -0.4 0.5 1.0
C 0.5 1.0 2.0
C 0.7 -0.3 2.9
C 0.5 -1.5 2.0
C -0.4 -0.9 0.9
Cl 2.1 1.5 1.3
N -0.9 0.3 -2.4
C 0.5 -0.0 -2.5
C -1.6 0.4 -3.4
H 0.1 1.8 2.5
H 1.7 -0.2 3.4
H -0.0 -0.2 3.7
H 0.0 -2.3 2.5
H 1.4 -1.8 1.5
H -1.0 -1.5 0.2
H 0.8 -0.0 -3.5
H 1.0 0.7 -1.9
H 0.6 -1.0 -2.1
H -2.7 0.7 -3.4
H -1.2 0.3 -4.4
H -1.2 0.9 -0.7

Changing bonds at start, saddle and product (Å; atoms numbered as listed): C6–N8 1.45, 1.69, 3.54; C10–H22 1.10, 2.00, 2.83; O1–H22 2.63, 0.99, 0.98


FC(F)(F)c1ccc(C=S)cc1 → FC(F)(F)C1=CCC(=C=S)C=C1 (hydrogen shift)

17
reactant, positions in Å
C 2.8 -0.7 1.0
S 4.2 -0.5 0.2
C 1.4 -0.4 0.5
C 0.3 -0.7 1.3
C -0.9 -0.4 0.9
C -1.1 0.3 -0.3
C -2.5 0.6 -0.8
F -2.6 2.0 -0.9
F -3.5 0.2 0.0
F -2.8 0.1 -2.0
C -0.0 0.6 -1.1
C 1.2 0.3 -0.7
H 2.8 -1.3 1.9
H 0.5 -1.2 2.2
H -1.8 -0.6 1.5
H -0.2 1.1 -2.0
H 2.1 0.5 -1.3

17
transition state, 373 kJ/mol above the reactant
C 2.6 -0.9 0.7
S 3.8 -1.8 0.1
C 1.6 0.0 0.5
C 0.6 -0.5 1.4
C -0.7 -0.5 0.8
C -1.0 0.2 -0.3
C -2.4 0.3 -0.8
F -2.8 1.6 -1.0
F -3.3 -0.3 -0.1
F -2.4 -0.3 -2.0
C 0.0 1.1 -0.9
C 1.3 1.0 -0.5
H 1.6 -1.5 1.6
H 0.7 -0.3 2.4
H -1.5 -1.1 1.3
H -0.3 1.7 -1.7
H 2.1 1.5 -1.1

17
product, 139 kJ/mol relative to the reactant
C 2.9 -0.8 0.4
S 4.4 -1.3 0.5
C 1.7 -0.3 0.3
C 0.6 -0.7 1.3
C -0.8 -0.6 0.8
C -1.0 0.2 -0.2
C -2.4 0.4 -0.7
F -2.8 1.7 -0.6
F -3.3 -0.2 0.0
F -2.6 0.1 -2.0
C 0.0 0.9 -0.9
C 1.3 0.7 -0.7
H 0.8 -1.7 1.7
H 0.7 -0.1 2.2
H -1.6 -1.1 1.3
H -0.3 1.6 -1.7
H 2.1 1.1 -1.3

Changing bonds at start, saddle and product (Å; atoms numbered as listed): C1–H13 1.09, 1.48, 2.64; C4–H13 2.59, 1.42, 1.09